Computed reactions, easiest found (gas phase, electronic energies; closed-shell steps only)

{"reactant": "C[C@@H]1C[C@]1(C)C(=O)Cl", "reactions_kcal_mol": [{"product": "C=CC/C(C)=C(\\O)Cl", "barrier": 40.3, "reaction_energy": 15.9, "error": 0.6}, {"product": "C/C=C\\C(C)=C(/O)Cl", "barrier": 63.8, "reaction_energy": 12.0, "error": 2.1}, {"product": "C[C@@H]1[C@H]2[C@@]1(C)[C@]2(O)Cl", "barrier": 79.3, "reaction_energy": 37.8, "error": 0.6}]}

* * *

{"reactant": "C=C1CNC[C@@](C)(SC)[C@H]1C", "reactions_kcal_mol": [{"product": "C=C(C)[C@H](C)[C@@](C)(C=N)SC", "barrier": 61.0, "reaction_energy": 10.3, "error": 0.8}]}